Isomers, calculated energies in kJ/mol (gas phase, no zero-point energy; best shapes found; from a machine-learned potential, ±3 kJ/mol)

| isomer | energy |
|---|---|
| C/C=C1/CO[C@](C)(S)[C@@H]1C | 0 |
| C=C1S[C@](CC)(CO)[C@@H]1C | 27 |
| C/C=C(/CO)C(C)C(C)=S | 43 |
| C=C(S)C(C)/C(=C\C)CO | 58 |
| C=C[C@]1(CO)[C@@H](C)[C@@]1(C)S | 88 |

| isomer | energy |
|---|---|
| C[C@H]1C/C(=N\O)[C@@]1(C)F | 0 |
| C[C@H]1C/C(=[NH+]\[O-])[C@@]1(C)F | 49 |
| C[C@H]1C[C@H](N=O)[C@@]1(C)F | 61 |

| isomer | energy |
|---|---|
| C[Si](C)(C)C(C=O)S(C)(=O)=O | 0 |
| C[Si](C)(C)[C@H]1O[C@@H]1S(C)(=O)=O | 121 |
| C=S(=O)(O)C1OC1[Si](C)(C)C | 313 |
| C[Si](C)(C)C1OC1=S(C)(=O)O | 365 |

| isomer | energy |
|---|---|
| CC(=O)CC(=O)CC#N | 0 |
| CC(=O)C(C=O)CC#N | 26 |
| CC(=O)C(O)/C=C\C#N | 49 |
| CC(=O)[C@H]1O[C@@H]1CC#N | 109 |
| C[C@H]1O[C@@H]1C(=O)CC#N | 110 |
| C=C=NC(C=O)C(C)=O | 157 |
| C=C1O[C@@H]1[C@H](O)CC#N | 192 |